Isomers, calculated energies in kJ/mol (gas phase, electronic energies; best shapes found; from a machine-learned potential, ±2 kJ/mol)

| isomer | energy |
|---|---|
| C[C@H](C=O)C[C@@H](N)O | 0 |
| CC(C)C(C=O)ON | 178 |
| CC(CC=O)CON | 183 |
| CC(/C=C/O)CON | 222 |
| C[C@H]1C[C@H](O)[C@H]1ON | 225 |